Calculated reactions, lowest barriers found (electronic energies, gas phase; relative to separate molecules; from a machine-learned potential)

C=C/C=C/C=O.O=[O+][O-]

| product | barrier (eV) | reaction energy (eV) | kind |
|---|---|---|---|
| C=C[C@@H]1OOO[C@H]1C=O | 0.19 ± 0.02 | -2.10 ± 0.02 | [3+2] cycloaddition |

* * *

C=C/C=C/[Si](C)(C)C.O=[O+][O-]

| product | barrier (eV) | reaction energy (eV) | kind |
|---|---|---|---|
| C[Si](C)(C)/C=C/C1COOO1 | 0.17 ± 0.04 | -2.27 ± 0.04 | [3+2] cycloaddition |

* * *

C=C/C=C/c1ccc(OC)cc1.O=[O+][O-]

| product | barrier (eV) | reaction energy (eV) | kind |
|---|---|---|---|
| COc1ccc(/C=C/C2COOO2)cc1 | 0.14 ± 0.03 | -2.25 ± 0.03 | [3+2] cycloaddition |
| C=C/C=C/C1=CC=C(OC)[C@@H]2OOO[C@H]12 | 0.52 ± 0.03 | -1.18 ± 0.03 | cycloaddition |

* * *

C=C/C=C/CC(C)=O.O=[O+][O-]

| product | barrier (eV) | reaction energy (eV) | kind |
|---|---|---|---|
| CC(=O)C/C=C/C1COOO1 | 0.16 ± 0.02 | -2.28 ± 0.02 | [3+2] cycloaddition |
| CC(=O)/C=C/C=C\COOO | 0.79 ± 0.09 | -1.99 ± 0.02 | addition |